Lowest calculated barriers found (gas phase, electronic energies; reactants and products apart; closed-shell steps only; from a machine-learned potential)

From CC1N=CSC1(C)C
→ C/C(=N/C=S)C(C)C: activation energy 273 ± 3 kJ/mol   ΔE = +67 ± 2 kJ/mol
→ CC(C)(C)C1N=CS1: activation energy 291 ± 3 kJ/mol   ΔE = +79 ± 2 kJ/mol
→ CC(C)=C(C)/N=C\S: activation energy 292 ± 9 kJ/mol   ΔE = +81 ± 3 kJ/mol
→ C=CC(C)(C)SC=N: activation energy 297 ± 3 kJ/mol   ΔE = +95 ± 2 kJ/mol
→ C=C(C)C(C)NC=S: activation energy 324 ± 2 kJ/mol   ΔE = +54 ± 2 kJ/mol
→ CC(C)=C(C)NC=S: activation energy 352 ± 2 kJ/mol   ΔE = +41 ± 2 kJ/mol


From CC(O)C(=O)F.Cc1csc(S)c1
→ CC1=CSC(=S)[C@@H]1[C@](O)(F)[C@@H](C)O: activation energy 129 ± 4 kJ/mol   ΔE = +6 ± 4 kJ/mol
→ CC1=C[C@@]2(S)S[C@@H]1O[C@]2(F)[C@H](C)O: activation energy 159 ± 4 kJ/mol   ΔE = +78 ± 4 kJ/mol
→ CC1=CSC(=S)[C@@H]1O[C@@H](F)[C@@H](C)O: activation energy 190 ± 4 kJ/mol   ΔE = +56 ± 4 kJ/mol
→ C[C@@H](O[C@@]1(C)C=C(S)SC1)C(=O)F: activation energy 207 ± 4 kJ/mol   ΔE = +10 ± 4 kJ/mol
→ C/C(O)=C(\F)O[C@@H]1SC(S)=C[C@H]1C: activation energy 208 ± 4 kJ/mol   ΔE = +107 ± 4 kJ/mol
→ CC1=C[C@@](S)(O[C@@H](C)C(=O)F)SC1: activation energy 229 ± 4 kJ/mol   ΔE = +14 ± 4 kJ/mol


From C[C@@H]1[C@H](N)P1C.FC1=C(Cl)ON1Cl
→ C[C@@H]1[C@H](N[C@@]2(Cl)ON=C2F)P1C.Cl: activation energy 32 ± 4 kJ/mol   ΔE = -207 ± 4 kJ/mol


From C=NC[SiH2]N.NOC(F)C=O
→ C=NC[SiH](N)F.NOC1CO1: activation energy 153 ± 3 kJ/mol   ΔE = -154 ± 3 kJ/mol
→ C=NC[SiH2]NC=O.NOCF: activation energy 291 ± 3 kJ/mol   ΔE = -69 ± 3 kJ/mol


From CO[C@@]12O[C@@H]1OS2
→ COC(=O)/C=[O+]\[S-]: activation energy 39 ± 2 kJ/mol   ΔE = -60 ± 2 kJ/mol
→ COC(C=O)=S=O: activation energy 50 ± 2 kJ/mol   ΔE = -128 ± 2 kJ/mol
→ COC(=S)OC=O: activation energy 139 ± 9 kJ/mol   ΔE = -266 ± 2 kJ/mol


From C[C@@]1(C=S)CCN[C@@H]1F
→ CC1(C=S)C=NCC1.F: activation energy 164 ± 3 kJ/mol   ΔE = +50 ± 3 kJ/mol
→ CC1=C(S)CCNC1F: activation energy 215 ± 3 kJ/mol   ΔE = -28 ± 3 kJ/mol
→ C[C@]12CCN([C@H]1S)[C@@H]2F: activation energy 268 ± 3 kJ/mol   ΔE = +102 ± 3 kJ/mol
→ C=C1CCNC1F.C=S: activation energy 298 ± 3 kJ/mol   ΔE = +128 ± 3 kJ/mol
→ C[C@]12[C@@H](F)[NH2+]C[C@H]1[C@@H]2[S-]: activation energy 345 ± 3 kJ/mol   ΔE = +238 ± 3 kJ/mol
→ C=NC(F)C(C)(C)C=S: activation energy 446 ± 3 kJ/mol   ΔE = +63 ± 3 kJ/mol